Partners for C=CCC(C)=O: lowest computed barriers found (gas phase, electronic energies; relative to separate molecules)

| partner | products | barrier (kcal/mol) | reaction energy (kcal/mol) |
|---|---|---|---|
| ozone | CC(=O)CC1COOO1 | 2.4 ± 0.4 | -58.5 ± 0.4 |
| hydroxyborane | CC(=O)CCCBO | 12.3 ± 0.6 | -33.7 ± 0.6 |
| hydrogen chloride | C=CCC(C)(O)Cl | 23.9 ± 0.5 | -10.9 ± 0.5 |
| dimethylamine | C=CCC(C)(O)N(C)C | 27.3 ± 0.6 | -9.2 ± 0.6 |
| imidazole | CC(=O)C[C@@H]1C[C@@H]2N=C[C@H]1N2 | 28.2 ± 0.8 | -4.8 ± 0.8 |
| 2-methoxybutadiene | COC1=CCCC(CC(C)=O)C1 | 28.4 ± 0.5 | -45.4 ± 0.5 |
| methylamine | C=CCC(C)(O)NC | 28.8 ± 0.6 | -10.7 ± 0.6 |
| aniline | CC(=O)C[C@@H]1C[C@H]2C=C[C@@H]1C=C2N | 34.7 ± 0.9 | -0.4 ± 0.9 |
| hydroxylamine | C=CCC(C)(O)ON | 35.5 ± 0.6 | -13.2 ± 0.6 |
| silane | C=CCC(C)O[SiH3] | 36.3 ± 0.5 | -37.9 ± 0.5 |